[R]C1=CC(=O)C=CC1=O with hydroxyborane (addition): computed barriers for 5 substituents R (gas phase, electronic energies; relative to separate molecules; lowest routes found; from a machine-learned potential, ±0.9 kcal/mol)

R = formyl: BO.O=CC1=CC(=O)C=CC1=O → O=CC1C=C(OBO)C=CC1=O

| R | barrier (kcal/mol) | reaction energy (kcal/mol) |
|---|---|---|
| formyl | 47.7 | -49.2 |
| carboxy | 47.8 | -51.5 |
| hydroxy | 47.7 | -39.5 |
| dimethylphosphino | 50.1 | -51.9 |
| dihydroxyboryl | 52.4 | -49.3 |